Easiest reactions found, calculated (electronic energies, gas phase; products apart, ions in contact; closed-shell steps only)

Reactions of C/C=C(/[SiH3])CC

| product | barrier (eV) | reaction energy (eV) | kind |
|---|---|---|---|
| C.C=CC(=C)[SiH3] | 3.55 ± 0.02 | 0.82 ± 0.02 | loss of methane |
| CCC1([SiH3])CC1 | 3.60 ± 0.09 | 0.30 ± 0.02 |  |


Reactions of C[C@H](O)[C@@H](P)C#CN

| product | barrier (eV) | reaction energy (eV) | kind |
|---|---|---|---|
| CC=O.NC=C=CP | 2.00 ± 0.02 | 0.54 ± 0.02 | loss of acetaldehyde |
| C=CO.NC=C=CP | 2.57 ± 0.02 | 0.95 ± 0.02 |  |
| C=CC(P)C#CN.O | 3.14 ± 0.03 | 0.69 ± 0.02 | loss of water |
| C[C@H]1C=C(P)[C@H](N)O1 | 3.19 ± 0.02 | -1.33 ± 0.02 |  |
| C[C@H](O)[C@@H](P)C=C=N | 3.22 ± 0.02 | -0.44 ± 0.02 |  |
| CC=O.NC#CCP | 3.68 ± 0.02 | 0.66 ± 0.02 | loss of acetaldehyde |
| C.NC#CC(P)C=O | 3.81 ± 0.03 | 0.49 ± 0.02 | loss of methane |


Reactions of CC/C(O)=N\OC=O

| product | barrier (eV) | reaction energy (eV) | kind |
|---|---|---|---|
| CCC(=O)NOC=O | 1.70 ± 0.02 | -0.22 ± 0.02 | [1,3] hydrogen shift |
| C/C=C(/O)N1OC1O | 2.52 ± 0.02 | 1.48 ± 0.02 |  |
| CC/C(O)=N\O.[C-]#[O+] | 2.76 ± 0.02 | 0.32 ± 0.02 | loss of carbon monoxide |
| C/C=C(/O)N=O.C=O | 3.66 ± 0.03 | 2.21 ± 0.02 | loss of formaldehyde |


Reactions of CNOC=C=C(C)CS

| product | barrier (eV) | reaction energy (eV) | kind |
|---|---|---|---|
| C/C(=C/C=O)CS.C=N | 1.29 ± 0.03 | -1.76 ± 0.03 |  |
| C#CC(C)CS.CN=O | 2.07 ± 0.03 | 0.83 ± 0.03 |  |
| C=N.CC(=C=CO)CS | 2.58 ± 0.03 | -0.77 ± 0.03 |  |
| C=[NH2+].CC(=C=C[O-])CS | 3.18 ± 0.03 | 1.20 ± 0.09 |  |